Calculated reaction path (electronic energies, gas phase; ±0.6 kcal/mol)

O=C(O)C(=O)CN1CC1 → O=C1OC1(O)CN1CC1

Start (Å)
O -1.9 1.7 1.8
C -2.2 1.0 0.9
O -3.5 0.9 0.5
C -1.2 0.0 0.2
O -1.7 -0.7 -0.7
C 0.2 0.1 0.6
N 1.0 -1.0 -0.0
C 1.4 -0.6 -1.4
C 2.4 -0.6 -0.2
H -3.4 0.2 -0.2
H 0.6 1.1 0.4
H 0.2 -0.0 1.7
H 1.1 0.3 -1.8
H 1.4 -1.4 -2.1
H 2.7 0.3 0.2
H 3.1 -1.4 -0.1

Saddle point (Å), 37.7 kcal/mol above the start
O -2.1 2.4 1.1
C -2.2 1.2 1.0
O -3.0 0.3 1.5
C -1.3 0.4 0.2
O -1.7 -0.2 -0.9
C 0.1 0.1 0.6
N 0.7 -1.0 -0.1
C 1.4 -0.6 -1.3
C 2.2 -0.9 -0.1
H -2.6 0.0 -1.1
H 0.6 1.1 0.5
H 0.1 -0.1 1.7
H 1.3 0.4 -1.6
H 1.4 -1.4 -2.1
H 2.7 -0.1 0.4
H 2.7 -1.8 0.0

Product (Å), +30.2 kcal/mol from the start
O -2.8 2.2 1.4
C -2.2 1.3 1.0
O -2.3 -0.0 1.0
C -1.2 0.6 0.1
O -1.4 0.5 -1.2
C 0.2 0.3 0.6
N 0.6 -1.0 0.2
C 1.3 -1.0 -1.1
C 2.0 -1.2 0.1
H -2.2 0.9 -1.5
H 0.8 1.1 0.2
H 0.2 0.4 1.7
H 1.4 -0.1 -1.7
H 1.1 -1.9 -1.7
H 2.6 -0.3 0.5
H 2.4 -2.1 0.5

Bond lengths, start to saddle to product (Å; atoms in order): O3-H10 0.97, 2.59, 2.63; O3-C4 2.39, 2.17, 1.55; O5-H10 2.02, 0.97, 0.96